Lowest calculated barriers found (electronic energies, gas phase; products apart; from a machine-learned potential, ±2 kJ/mol)

Start: C[C@H](Br)[C@@H](O)N(C)S

| product | barrier (kJ/mol) | reaction energy (kJ/mol) |
|---|---|---|
| CC(Br)C=O.CNS | 202 | 73 |
| Br.C=CC(O)N(C)S | 232 | 108 |
| Br.C/C=C(/O)N(C)S | 249 | 93 |
| CCBr.CN(S)C=O | 334 | 13 |